Easiest reactions found, calculated (electronic energies, gas phase; relative to the pair in contact; products in contact; from a machine-learned potential, ±0.7 kcal/mol)

{"reactant": "CN(C)/C=C\\c1ccco1.[OH-]", "reactions_kcal_mol": [{"product": "O.[CH2-]N(C)/C=C\\c1ccco1", "barrier": 10.5, "reaction_energy": 9.4, "type": "hydrogen transfer between molecules"}, {"product": "CN(C)/C=[C-]\\c1ccco1.O", "barrier": 12.3, "reaction_energy": 6.9, "type": "hydrogen transfer between molecules"}, {"product": "CN(C)/C=C\\[C-]1OC=CC1O", "barrier": 23.1, "reaction_energy": 18.5, "type": "addition"}]}

* * *

{"reactant": "CN(C)/C=C/C(F)(F)F.[OH-]", "reactions_kcal_mol": [{"product": "CN(C)/[C-]=C/C(F)(F)F.O", "barrier": 5.0, "reaction_energy": 2.3, "type": "hydrogen transfer between molecules"}, {"product": "CN(C)/C=[C-]/C(F)(F)F.O", "barrier": 5.3, "reaction_energy": 0.4, "type": "hydrogen transfer between molecules"}, {"product": "O.[CH2-]N(C)/C=C/C(F)(F)F", "barrier": 9.5, "reaction_energy": 7.1, "type": "hydrogen transfer between molecules"}, {"product": "CN(C)[CH-]C(O)C(F)(F)F", "barrier": 24.0, "reaction_energy": 16.8, "type": "addition"}, {"product": "CO.C[N-]/C=C/C(F)(F)F", "barrier": 63.8, "reaction_energy": -18.4, "type": "substitution at carbon"}]}

* * *

{"reactant": "CN(C)/C=C/Cl.[OH-]", "reactions_kcal_mol": [{"product": "CN(C)/C=[C-]/Cl.O", "barrier": 2.1, "reaction_energy": -2.8, "type": "hydrogen transfer between molecules"}, {"product": "CN(C)/[C-]=C/Cl.O", "barrier": 5.0, "reaction_energy": 2.1, "type": "hydrogen transfer between molecules"}, {"product": "O.[CH2-]N(C)/C=C/Cl", "barrier": 11.4, "reaction_energy": 10.4, "type": "hydrogen transfer between molecules"}, {"product": "CN(C)C(O)[CH-]Cl", "barrier": 12.3, "reaction_energy": 1.6, "type": "addition"}]}

* * *

{"reactant": "CN(C)/C=C/CC#N.[OH-]", "reactions_kcal_mol": [{"product": "CN(C)/[C-]=C/CC#N.O", "barrier": 8.1, "reaction_energy": 6.9, "type": "hydrogen transfer between molecules"}, {"product": "CN(C)/C=[C-]/CC#N.O", "barrier": 11.5, "reaction_energy": 8.4, "type": "hydrogen transfer between molecules"}, {"product": "O.[CH2-]N(C)/C=C/CC#N", "barrier": 17.5, "reaction_energy": 17.1, "type": "hydrogen transfer between molecules"}]}

* * *

{"reactant": "CN(C)/C=C/CCl.C[S-]", "reactions_kcal_mol": [{"product": "C=CC(SC)N(C)C.[Cl-]", "barrier": 6.8, "reaction_energy": -17.3}]}

* * *

{"reactant": "C=[NH2+].CN(C)/C=C/C(F)F", "reactions_kcal_mol": [{"product": "C=N.C[N+](C)=C/C=C\\F.F", "barrier": 2.4, "reaction_energy": -9.1, "type": "loss of hydrogen fluoride"}]}